Computed reactions, easiest found (gas phase, electronic energies; closed-shell steps only; from a machine-learned potential, ±0.6 kcal/mol)

**C=C=CC(N)CCC**

| product | barrier (kcal/mol) | reaction energy (kcal/mol) |
|---|---|---|
| C=C=[C-]C([NH3+])CCC | 61.5 | 56.8 |